[1,2] hydrogen shift: 10 computed examples (gas phase, electronic energies; closed-shell steps only; machine-learned potential)

barrier, reaction energy in kcal/mol
CC(Br)C#CN=O>>C/C(Br)=C\C#[N+][O-]  39 ± 1  -35 ± 1
Cc1[nH+][c-]c(CCl)o1>>Cc1ncc(CCl)o1  44 ± 1  -46 ± 1
COC(C)(O)/C=C/NO>>COC(C)(O)/C=C/[NH2+][O-]  53 ± 1  26 ± 1
CCC1(C)N=CNN1>>CCC1(C)N=C[N-][NH2+]1  53 ± 1  17 ± 1
CCCC(N)C#CF>>CCC/C(N)=C/[C]F  54 ± 1  -1 ± 1
NCC1OCN=C1[SiH3]>>NCC1OC=[NH+][C-]1[SiH3]  72 ± 1  35 ± 1
C=CC1N=C(C)CO1>>C=CC1=[NH+][C-](C)CO1  76 ± 1  38 ± 2
CN(C)C1C=NCC1>>CN(C)C1[C]NCC1  78 ± 1  32 ± 1
OC1(O)CC=NNC1>>OC1(O)C[C]NNC1  82 ± 1  40 ± 1
C=NCSC(CC)CC>>[CH]NCSC(CC)CC  87 ± 1  37 ± 1